Loss of water, calculated (gas phase, electronic energies; closed-shell steps only; ±0.6 kcal/mol)

barrier in kcal/mol
CSC(O)/C(O)=C(\C)O → CS/C=C(\O)C(C)=O.O: 43.5
NC1(O)CC=C(O)C1=O → N=C1CC=C(O)C1=O.O: 55.3
CC1=C(C(O)=S)CCC1O → C=C1C(=C=S)CCC1O.O: 64.2
CCCC1[BH2-][S+]1O → CCCC1BS1.O: 69.6
C[C@@]1(Cl)CC[C@H](CO)CO1 → C=C1CCC(C)(Cl)OC1.O: 73.4
O[C@@H]1CC[C@@](O)(Cl)CO1 → O.OC1CCC(Cl)=CO1: 79.6